Computed activation energies (gas phase, no zero-point energy; relative to separate molecules; closed-shell steps only; machine-learned potential)

Start: CN1CNC(F)C(=O)N1
  CN1CN=CC(=O)N1.F   barrier 38.3 ± 0.7 kcal/mol  (loss of hydrogen fluoride)
  CN1CNC(F)C(O)=N1   barrier 47.5 ± 0.6 kcal/mol  ([1,3] hydrogen shift)
  C=NCNC(F)C(=N)O   barrier 55.9 ± 0.6 kcal/mol
  C/N=C/NC(F)C(=N)O   barrier 72.9 ± 0.6 kcal/mol
  CN1CNC(F)=C(O)N1   barrier 73.9 ± 0.7 kcal/mol  ([1,3] hydrogen shift)
  C/N=C\NC(F)C(=N)O   barrier 75.8 ± 0.6 kcal/mol
  CN1CN2[C@H](F)[C@]2(O)N1   barrier 85.8 ± 0.6 kcal/mol


Start: CN1C[Si](O)(CO)C1
  CN(C)C[Si]1(O)CO1   barrier 53.1 ± 0.6 kcal/mol
  CN(C)C[Si](=O)CO   barrier 59.8 ± 0.6 kcal/mol
  CN(C)C/[Si](O)=C/O   barrier 82.8 ± 0.6 kcal/mol


Start: NC1(N)NC(=C=C(Cl)Br)O1
  NC(N)=[NH+]C([O-])=C=C(Cl)Br   barrier 7.3 ± 0.7 kcal/mol  (ring opening)
  [NH-]C(=C=C(Cl)Br)OC(N)=[NH2+]   barrier 21.3 ± 0.7 kcal/mol  (ring opening)


Start: CC(N)C(=O)OC#CC#N
  CC1[NH2+]/C(=[C-]\C#N)OC1=O   barrier 18.9 ± 0.7 kcal/mol  (ring closure (ring of 5))
  CC1NC1=O.N#CC#CO   barrier 49.4 ± 0.7 kcal/mol
  C=CC(=O)OC#CC#N.N   barrier 70.8 ± 0.7 kcal/mol  (loss of ammonia)


Start: C=C1NCO1.C=NC(=S)SN
  NS/C([S-])=N/CCC1=[NH+]CO1   barrier 5.2 ± 0.8 kcal/mol  (addition)
  NSC1=NCC2(CS1)NCO2   barrier 25.0 ± 0.8 kcal/mol  ([4+2] cycloaddition)
  C/N=C(/SN)S/C=C1/NCO1   barrier 40.9 ± 0.8 kcal/mol  (addition)


Start: C=C(F)N(CC)OCC
  CC/N=C(\C)F.CC=O   barrier 33.4 ± 0.7 kcal/mol  (loss of acetaldehyde)
  C=C.CCO/N=C(/C)F   barrier 51.4 ± 0.6 kcal/mol  (loss of ethylene)
  C=C.CCO/N=C(\C)F   barrier 52.7 ± 0.7 kcal/mol  (loss of ethylene)


Start: NC1(NS)OC=CO1
  N=C(NS)O/C=C\O   barrier 25.0 ± 0.6 kcal/mol
  [NH2+]=C(N[S-])OCC=O   barrier 26.9 ± 0.6 kcal/mol
  N=C(NS)OCC=O   barrier 31.2 ± 0.6 kcal/mol
  N[C@]12NS[C@H](CO1)O2   barrier 41.2 ± 0.6 kcal/mol


Start: CC(=S)C#CC#CO
  CC1=C(C#CC=O)S1   barrier 58.6 ± 0.6 kcal/mol
  C=C1SC1=C=C=CO   barrier 75.9 ± 0.6 kcal/mol


Start: CC1NC(=O)CC1=C=O
  CC1N=C(O)CC1=C=O   barrier 51.3 ± 0.6 kcal/mol  ([1,3] hydrogen shift)
  C=CNC(=O)CC#CO   barrier 68.3 ± 0.6 kcal/mol
  CC(=O)C1=CNC(=O)C1   barrier 75.4 ± 0.6 kcal/mol  ([1,3] shift of a group)
  CC1NC(O)=CC1=C=O   barrier 75.9 ± 0.6 kcal/mol  ([1,3] hydrogen shift)
  CC(N)C(=C=O)C=C=O   barrier 83.1 ± 0.6 kcal/mol
  CC(=N)C(=C=O)CC=O   barrier 86.8 ± 0.6 kcal/mol


Start: C=C([O-])P(C)C
  C=P(C)=C(C)[O-]   barrier 41.3 ± 0.4 kcal/mol  ([1,4] hydrogen shift)
  [CH-]=C(O)P(C)C   barrier 62.1 ± 0.5 kcal/mol  ([1,3] hydrogen shift)
  C=C(OC)[P-]C   barrier 79.0 ± 2.0 kcal/mol  ([1,3] shift of a group)
  CC/C([O-])=P/C   barrier 80.7 ± 2.1 kcal/mol  ([1,3] shift of a group)


Start: CC(=C=NS)C(Cl)=C(C)C
  CC1=C(Cl)C(C)(C)/C1=N\S   barrier 28.2 ± 0.7 kcal/mol  (ring closure (ring of 4))
  CC(C)=C(Cl)C(C)C#[N+][S-]   barrier 45.5 ± 0.7 kcal/mol  ([1,4] hydrogen shift)


Start: C[C@H]1N[C@]1(N)CNO
  CC(N)C(=N)CNO   barrier 45.8 ± 0.6 kcal/mol
  CC(=N)C(N)CNO   barrier 54.8 ± 0.6 kcal/mol
  CC1N=C1CNO.N   barrier 55.0 ± 0.6 kcal/mol  (loss of ammonia)
  C[C@H]1N[C@]1(N)C=N.O   barrier 62.0 ± 0.6 kcal/mol  (loss of water)
  C=N.CC1NC1=N.O   barrier 66.1 ± 0.6 kcal/mol
  CC/N=C(/N)CNO   barrier 67.6 ± 0.6 kcal/mol
  C[C@H]1N[C@]1(N)NCO   barrier 85.5 ± 0.6 kcal/mol